Substituent effects on [R]C1=CC1 with formonitrile oxide ([3+2] cycloaddition), computed (gas phase, electronic energies; relative to separate molecules; lowest routes found; from a machine-learned potential, ±0.7 kcal/mol)

R = carboxymethyl: C#[N+][O-].O=C(O)CC1=CC1 → O=C(O)C[C@@]12C[C@@H]1C=NO2

barrier, kcal/mol
C#[N+][O-].Clc1ccc(C2=CC2)cc1 → Clc1ccc([C@@]23C[C@@H]2C=NO3)cc1: 9
C#[N+][O-].C1=C(Oc2ccccc2)C1 → C1=NO[C@@]2(Oc3ccccc3)C[C@@H]12: 8
C#[N+][O-].C=C(C)C1=CC1 → C=C(C)[C@@]12C[C@@H]1C=NO2: 11
C#[N+][O-].CN(C)C1=CC1 → CN(C)[C@@]12C[C@@H]1C=NO2: 5
C#[N+][O-].CS(=O)(=O)C1=CC1 → CS(=O)(=O)[C@@]12C[C@@H]1C=NO2: 5
C#[N+][O-].FC(F)(F)OC1=CC1 → FC(F)(F)O[C@@]12C[C@@H]1C=NO2: 10
C#[N+][O-].O=C(O)CC1=CC1 → O=C(O)C[C@@]12C[C@@H]1C=NO2: 8
C#[N+][O-].C1=CC1 → C1=NO[C@@H]2C[C@H]12: 9
C#[N+][O-].CC(C)C1=CC1 → CC(C)[C@@]12C[C@@H]1C=NO2: 8
C#[N+][O-].CCC1=CC1 → CC[C@@]12C[C@@H]1C=NO2: 9
C#[N+][O-].CS(=O)C1=CC1 → CS(=O)C12CC1C=NO2: 7
C#[N+][O-].C1=C(c2ccncc2)C1 → C1=NO[C@@]2(c3ccncc3)C[C@@H]12: 8
C#[N+][O-].CC(C)(C)C1=CC1 → CC(C)(C)[C@@]12C[C@@H]1C=NO2: 8
C#[N+][O-].C1=C(C2CCC2)C1 → C1=NO[C@@]2(C3CCC3)C[C@@H]12: 9
C#[N+][O-].ClCC1=CC1 → ClC[C@@]12C[C@@H]1C=NO2: 8